[4+2] cycloaddition: 15 computed examples (gas phase, electronic energies; relative to separate molecules; ±0.8 kcal/mol)

barrier, reaction energy in kcal/mol
C1=CCC=C1.ClCC1C=CCC1>>ClC[C@@H]1CC[C@H]2[C@@H]1[C@H]1C=C[C@@H]2C1  19  -26
C=CC(=C)C.CC1C=CCC1>>CC1=CC[C@@H]2CC[C@@H](C)[C@@H]2C1  24  -42
C/C(S)=N/C#N.S=c1cn[nH]o1>>C[C@@]1(S)N=C=NS[C@]12C=NNO2  52  +31
C=CC=C.CP(C)C1C=CCC1>>CP(C)[C@@H]1CC[C@H]2CC=CC[C@H]21  26  -41
C/C(S)=N/C#N.S=c1cn[nH]o1>>C[C@@]1(S)N=C=N[C@@H]2C(=S)ONN21  45  +37
C1=CCC=C1.FC(F)C1C=CCC1>>FC(F)[C@@H]1CC[C@@H]2[C@H]1[C@H]1C=C[C@@H]2C1  23  -28
O=C(O)CC1C=CCC1.c1ccoc1>>O[C@@]1(C[C@@H]2C=CCC2)O[C@@H]2C=C[C@H]1O2  40  +20
[SiH3]C1C=CCC1.c1ccncc1>>[SiH3][C@@H]1CC[C@H]2[C@@H]1[C@H]1C=C[C@@H]2N=C1  31  -4
FC1C=CCC1.c1ccncc1>>F[C@@H]1CC[C@H]2[C@H]3C=C[C@H](N=C3)[C@H]21  29  -5
C=CC(=C)C.SC1C=CCC1>>CC1=CC[C@@H]2CC[C@H](S)[C@@H]2C1  30  -41
C1=CCCC1.c1ccncc1>>C1=C[C@@H]2N=C[C@H]1[C@@H]1CCC[C@@H]12  30  -6
O=CC1C=CCC1.c1ccncc1>>C1=C[C@@H]([C@H]2O[C@H]3C=C[C@@H]2N=C3)CC1  39  +16
C=CC=C.CC#CC1C=CCC1>>CC#C[C@@H]1CC[C@@H]2CC=CC[C@@H]21  22  -42
C=C/C=C/OC.ClCC1C=CCC1>>CO[C@@H]1C=CC[C@H]2[C@H](CCl)CC[C@H]21  26  -37
NCC1C=CCC1.c1ccoc1>>NC[C@@H]1CC[C@H]2[C@@H]1[C@@H]1C=C[C@H]2O1  29  -13